Calculated reactions (gas phase, electronic energies; relative to separate molecules; closed-shell steps only; ±0.015 eV)

N[NH2:3].[CH3:1][Br:2]>>N[NH2+:3][CH3:1].[Br-:2]
broken C1–Br2; formed C1–N3
activation energy 2.22 eV